Isomers, calculated energies in kcal/mol (electronic energies, gas phase; best shapes found; ±0.3 kcal/mol)

isomer,energy
C=CC(=C)C(C)C=O,0.0
C=C/C(=C\C)CC=O,0.5
C=C=C(C)C(C)C=O,11.7
C=C=C(CC)CC=O,13.3
C=CC(O)CC#CC,21.2
C=C=C1C[C@H](O)[C@@H]1C,27.0